Computed reactions, easiest found (electronic energies, gas phase; products apart; closed-shell steps only; ±2 kJ/mol)

product, barrier, reaction energy (kJ/mol)

C=C(C)C(O)CSCC
CCSCC(C)(C)C=O	283	-35
CCSCC1OC1(C)C	293	+35
C=C(C)/C=C/SCC.O	295	+36  (loss of water)
C=C(C)C=O.CCSC	367	+49
C[C@@H]1SC[C@@H](O)C1(C)C	369	-87
CC#CC(N)C=N
C#N.CC=C=CN	176	+38  (loss of hydrogen cyanide)
C=C=C1[C@@H](N)[C@H]1N	226	+93
CC(=C=CN)C=N	282	-23  ([1,3] shift of a group)
C[C@@H]1N=C[C@@H]2[NH2+][C-]12	294	+148
CC1C=C(N)C=N1	309	-148
C#CC.N=CC=N	350	+87
C=N.CC#CC=N	450	+94